Computed reactions, easiest found (electronic energies, gas phase; products apart; ±3 kJ/mol)

Reactions of CC1(C)OPN=C1CF

| product | reaction energy (kJ/mol) | barrier (kJ/mol) |
|---|---|---|
| CC1(C)OP=[NH+][C-]1CF | 88 | 216 |
| CC1(C)OP=NC1CF | -35 | 238 |
| C.Cc1opnc1CF | -6 | 248 |
| C=C(C)/C(CF)=N\PO | 60 | 275 |
| CC1(C)OPN/C1=C/F | 26 | 299 |